Computed reactions, easiest found (gas phase, electronic energies; products apart; from a machine-learned potential, ±0.7 kcal/mol)

**BrCC1=CNNC1Br**
- Br.BrCc1cn[nH]c1: Ea = 3.5 kcal/mol   ΔE = -12.4 kcal/mol  (loss of hydrogen bromide)
- N=CC(Br)(C=N)CBr: Ea = 50.4 kcal/mol   ΔE = -6.7 kcal/mol
- BrC[C@@H]1C=[NH+][N-][C@@H]1Br: Ea = 54.6 kcal/mol   ΔE = +14.3 kcal/mol  (hydrogen shift)

**C[C@@H](S)C[C@](O)(F)N(C)C**
- CC(S)CC(=O)N(C)C.F: Ea = 20.5 kcal/mol   ΔE = -3.2 kcal/mol  (loss of hydrogen fluoride)
- CC(S)/C=C(\O)N(C)C.F: Ea = 29.1 kcal/mol   ΔE = +17.4 kcal/mol  (loss of hydrogen fluoride)
- C[C@@H](S)[CH-][C@](O)(F)[NH+](C)C: Ea = 66.8 kcal/mol   ΔE = +57.8 kcal/mol  ([1,3] hydrogen shift)
- C/C=C/C(O)(F)N(C)C.S: Ea = 67.4 kcal/mol   ΔE = +21.4 kcal/mol  (loss of hydrogen sulfide)
- CC(C)S.CN(C)C(=O)F: Ea = 78.1 kcal/mol   ΔE = -3.6 kcal/mol
- CC=S.CN(C)C(C)(O)F: Ea = 83.2 kcal/mol   ΔE = +21.3 kcal/mol
- C[C@@H](CS)[C@](O)(F)N(C)C: Ea = 98.7 kcal/mol   ΔE = +2.5 kcal/mol